Computed reactions, easiest found (gas phase, no zero-point energy; reactants and products apart; closed-shell steps only; machine-learned potential)

reaction, barrier, reaction energy (kcal/mol)
CON1OC12CCC2=S -> CON1C(=O)CCC1=S | 23 ± 2 | -84 ± 1
CON1OC12CCC2=S -> CO[N+](=O)C1=C([S-])CC1 | 39 ± 2 | -12 ± 1
BO.C#CCC#N -> C=C(BO)CC#N | 19 ± 1 | -53 ± 1
BO.C#CCC#N -> C#CC/C=N/BO | 21 ± 1 | -32 ± 1
BO.C#CCC#N -> B/N=C(/O)CC#C | 29 ± 1 | -3 ± 1
BO.C#CCC#N -> BOC(=N)CC#C | 52 ± 1 | -5 ± 1
C1=CCC=C1.C=CCCC#N -> C=CCCC1=N[C@H]2C=C[C@@H]1C2 | 29 ± 1 | -2 ± 1
C1=CCC=C1.C=CCCC#N -> C=CCCC(=N)C1C=CC=C1 | 34 ± 1 | -6 ± 1
O=C(/C=C(/[O-])CC1CC1)CCF -> [CH2-][C@H]1CC(=O)[C@@H](C(=O)CCF)C1 | 61 ± 1 | 40 ± 1
O=C(/C=C(/[O-])CC1CC1)CCF -> O=C1CC([O-])(CCF)C2(CC2)C1 | 63 ± 1 | 16 ± 1
O=C(/C=C(/[O-])CC1CC1)CCF -> O=C(CCF)C/C([O-])=C\C1CC1 | 74 ± 1 | 20 ± 1
N#CC[SiH3].[SiH4] -> [SiH3]C/C=N/[SiH3] | 52 ± 1 | -19 ± 1
N#CC[SiH3].[SiH4] -> N=C([SiH3])C[SiH3] | 67 ± 1 | -7 ± 1
N#CC[SiH3].[SiH4] -> N#CC([SiH3])[SiH3].[H][H] | 74 ± 1 | 4 ± 1
N#CC[SiH3].[SiH4] -> CC#N.[SiH3][SiH3] | 76 ± 1 | -2 ± 1
C=C([SiH3])C1CO1 -> C=C=CCO[SiH3] | 40 ± 1 | -20 ± 1
C=C([SiH3])C1CO1 -> C=C([SiH3])CC=O | 53 ± 2 | -20 ± 1
C=C([SiH3])C1CO1 -> C/C([SiH3])=C\C=O | 55 ± 2 | -23 ± 1
C=C([SiH3])C1CO1 -> C=C([SiH3])C(C)=O | 64 ± 2 | -30 ± 1